Calculated barriers (gas phase, electronic energies; closed-shell steps only)

CCC(CC(C)(C)C[CH:2]=[CH2:1])[OH:3]>>CCC1CC(C)(C)C[CH2:2][CH2:1][O:3]1
broken O3–H4; formed C1–O3, C2–H4
barrier 255 ± 2 kJ/mol

C=CCC(C)(C)[CH2:1][CH:2](CC)[OH:3]>>C=CCC(C)(C)[CH3:1].CC[CH:2]=[O:3]
broken C1–C2, O3–H4; formed C1–H4
barrier 363 ± 2 kJ/mol

CC[CH:3](CC(C)(C)C[CH:2]=[CH2:1])[OH:4]>>CC[C@H:3]1CC(C)(C)C[C@@H:2]([OH:4])[CH2:1]1
broken C3–O4; formed C1–C3, C2–O4
barrier 367 ± 9 kJ/mol

C=C[CH2:1][C:2](C)(C)[CH2:3]C(O)CC>>C=C[CH:1]=[C:2](C)C.CCC(O)[CH3:3]
broken C1–H4, C2–C3; formed C3–H4
barrier 451 ± 2 kJ/mol

C=CCC(C)(C)[CH2:1][CH:2](O)[CH2:3]C>>C/[CH:3]=[CH:2]/O.C=CCC(C)(C)[CH3:1]
broken C1–C2, C3–H4; formed C1–H4
barrier 484 ± 2 kJ/mol